Easiest reactions found, calculated (electronic energies, gas phase; products apart; machine-learned potential, ±0.5 kcal/mol)

Start: CC1=C2C(=O)CCC2C1
→ C=C(C)C1=CCCC1=O: barrier 26 kcal/mol, ΔE = -25 kcal/mol  (ring opening)
→ C=C1CC2CCC(O)=C12: barrier 35 kcal/mol, ΔE = 12 kcal/mol  ([1,5] hydrogen shift)
→ CC1=CC2CCC(O)=C12: barrier 78 kcal/mol, ΔE = 17 kcal/mol  ([1,5] hydrogen shift)
→ C=C1CC(CC)C1=C=O: barrier 89 kcal/mol, ΔE = 11 kcal/mol

* * *

Start: C#C/C(=C\NCC)CN
→ C=C=C(/C=N/CC)CN: barrier 44 kcal/mol, ΔE = -3 kcal/mol  ([1,5] hydrogen shift)
→ C=C=C=CNCC.C=N: barrier 60 kcal/mol, ΔE = 35 kcal/mol
→ C#CC(C=N)CN.C=C: barrier 63 kcal/mol, ΔE = 26 kcal/mol  (loss of ethylene)